Lowest calculated barriers found (gas phase, no zero-point energy; from a machine-learned potential, ±0.02 eV)

product, reaction energy, barrier (eV)

From CC#CC1C=C(Br)C1
C=C(Br)/C=C/C#CC	-0.54	1.29  (ring opening)
C=C(Br)/C=C\C#CC	-0.42	1.61  (ring opening)
C=C=C1[C@H]2[C@@H]1C[C@@H]2Br	0.72	3.19
C=C=C=CCC(=C)Br	0.17	3.36